Lowest calculated barriers found (gas phase, no zero-point energy; reactants and products apart; closed-shell steps only; from a machine-learned potential, ±0.6 kcal/mol)

{"reactant": "C/C=N\\C(=O)C(C)(C)CC", "reactions_kcal_mol": [{"product": "CCC(C)(C)C1=NCCO1", "barrier": 69, "reaction_energy": -2}]}

{"reactant": "CC1=CNCN(N)C1", "reactions_kcal_mol": [{"product": "C=C(C)C=N.C=NN", "barrier": 50, "reaction_energy": 23, "type": "retro-[4+2] cycloaddition"}, {"product": "C=C(C)CNCN=N", "barrier": 53, "reaction_energy": 16}, {"product": "CC1=CNCN=C1.N", "barrier": 65, "reaction_energy": -13, "type": "loss of ammonia"}]}

{"reactant": "CCCC(F)(Br)OC", "reactions_kcal_mol": [{"product": "Br.CC/C=C(/F)OC", "barrier": 35, "reaction_energy": 27, "type": "loss of hydrogen bromide"}, {"product": "CC/C=C(/Br)OC.F", "barrier": 60, "reaction_energy": 23, "type": "loss of hydrogen fluoride"}, {"product": "CBr.CCCC(=O)F", "barrier": 63, "reaction_energy": -6, "type": "loss of bromomethane"}, {"product": "CCCCC(O)(F)Br", "barrier": 96, "reaction_energy": -9}, {"product": "CCC(F)(Br)COC", "barrier": 126, "reaction_energy": 9}]}

{"reactant": "C=CN/C=C\\O.CC1=C(Cl)C1S", "reactions_kcal_mol": [{"product": "C[C@]1(C/C=N/C=C\\O)[C@@H](S)[C@@H]1Cl", "barrier": 19, "reaction_energy": -54, "type": "addition"}]}